Calculated reactions (gas phase, no zero-point energy; relative to separate molecules; closed-shell steps only; machine-learned potential)

From C=NCCC
→ C=C.C=NC: barrier 2.51 ± 0.02 eV  (loss of ethylene)
→ C=[NH+][CH-]CC: barrier 3.14 ± 0.02 eV  ([1,2] hydrogen shift)
→ C1CCNC1: barrier 4.10 ± 0.02 eV
→ C1=NCCC1.[H][H]: barrier 4.89 ± 0.02 eV  (loss of hydrogen)

From Br/C=N\Cc1ccco1
→ Br.[C-]#[N+]Cc1ccco1: barrier 1.54 ± 0.03 eV  (loss of hydrogen bromide)
→ Br[C@@]12CN=C[C@H]1C=CO2: barrier 2.64 ± 0.03 eV
→ Br[C]NCc1ccco1: barrier 3.28 ± 0.03 eV  ([1,2] hydrogen shift)
→ Br/C=N\C=C1/C=CCO1: barrier 3.63 ± 0.03 eV  ([1,5] hydrogen shift)

From C=NCCl
→ C#[N+][CH2-].Cl: barrier 1.91 ± 0.01 eV  (loss of hydrogen chloride)
→ C=[NH+][CH-]Cl: barrier 3.37 ± 0.01 eV  ([1,2] hydrogen shift)
→ C/N=C/Cl: barrier 3.46 ± 0.01 eV  ([1,3] hydrogen shift)
→ C1=NC1.Cl: barrier 3.90 ± 0.02 eV  (loss of hydrogen chloride)

From C/N=C/S(C)(=O)=O
→ C=S(=O)(O)/C=N/C: barrier 2.79 ± 0.02 eV  ([1,3] hydrogen shift)
→ CN(C)C=S(=O)=O: barrier 3.03 ± 0.02 eV  ([1,3] shift of a group)
→ C=NC=S(C)(=O)O: barrier 3.27 ± 0.02 eV  ([1,5] hydrogen shift)

From CC/N=C/CCl
→ CCN/C=C/Cl: barrier 2.79 ± 0.02 eV  ([1,3] hydrogen shift)
→ C=C/N=C/C.Cl: barrier 2.89 ± 0.02 eV  (loss of hydrogen chloride)
→ C=C/N=C\C.Cl: barrier 2.96 ± 0.02 eV  (loss of hydrogen chloride)
→ C=C=NCC.Cl: barrier 3.40 ± 0.02 eV  (loss of hydrogen chloride)

From COc1ccc(C/N=C/OC(F)(F)F)cc1
→ C=O.FC(F)(F)O/C=N/Cc1ccccc1: barrier 4.72 ± 0.05 eV  (loss of formaldehyde)
→ COC1=C=CC(C/N=C/OC(F)(F)F)=CC1: barrier 4.85 ± 0.05 eV

From CC#C/C=N\CC1CO1
→ CC=C=C/N=C/C1CO1: barrier 1.92 ± 0.03 eV  ([1,5] hydrogen shift)
→ CC#C/C=N\C=C\CO: barrier 2.51 ± 0.03 eV
→ CC#C/C=N\CC(C)=O: barrier 2.67 ± 0.09 eV
→ C=NC(C#CC)CC=O: barrier 2.77 ± 0.03 eV
→ C=NC=C=C(C)C1CO1: barrier 3.10 ± 0.03 eV  ([1,5] shift of a group)
→ C=C=C=CNCC1CO1: barrier 3.51 ± 0.03 eV  ([1,5] hydrogen shift)

From FC(F)(F)C/N=C/C1CC1
→ C/C=C\C=N\CC(F)(F)F: barrier 2.73 ± 0.09 eV
→ C=C(C)/C=N/CC(F)(F)F: barrier 3.18 ± 0.09 eV

From O=C(O)CC/N=C/C1CO1
→ O=C1CCN[C@@H]([C@@H]2CO2)O1: barrier 1.48 ± 0.03 eV
→ C=[O+][CH-]/C=N/CCC(=O)O: barrier 2.14 ± 0.09 eV  (ring opening)
→ CC/N=C/C1CO1.O=C=O: barrier 3.44 ± 0.03 eV  (loss of carbon dioxide)
→ O.O=C=CC/N=C/C1CO1: barrier 3.47 ± 0.03 eV  (loss of water)
→ O=C(O)C/C=N/C=C/CO: barrier 3.62 ± 0.03 eV

From CC(=O)/C=N/Cc1ccncc1
→ C=C1C=CN=CC1.CC(=O)C#N: barrier 2.67 ± 0.04 eV
→ CC(=O)/C=N/C=C1\C=CN=CC1: barrier 3.93 ± 0.04 eV  ([1,3] hydrogen shift)
→ CC(=O)/C=N/C=C1/C=CN=CC1: barrier 4.47 ± 0.04 eV  (hydrogen shift)

From O=C(O)C/C=N/CCC(=O)O
→ C=CNCCC(=O)O.O=C=O: barrier 0.87 ± 0.03 eV  (loss of carbon dioxide)
→ C=NC(CC(=O)O)OC(=C)O: barrier 2.50 ± 0.03 eV  ([3,3] sigmatropic shift)
→ CC/N=C/CC(=O)O.O=C=O: barrier 3.50 ± 0.03 eV  (loss of carbon dioxide)

From C/N=C/CC#N.C=CC=C
→ CN1CC=CCC1CC#N: barrier 1.04 ± 0.03 eV  ([4+2] cycloaddition)
→ C=C=CCC(CC#N)NC: barrier 1.94 ± 0.03 eV  (addition)